[R]CC(=O)NCCF ([1,3] hydrogen shift): computed barriers against R (gas phase, electronic energies; lowest routes found; from a machine-learned potential, ±0.7 kcal/mol)

R = 2-oxopropyl: CC(=O)CCC(=O)NCCF → CC(=O)CC/C(O)=N\CCF

| R | barrier (kcal/mol) | reaction energy (kcal/mol) |
|---|---|---|
| H | 47 | 13 |
| 2-oxopropyl | 50 | 16 |
| acetoxy | 51 | 17 |
| methoxymethyl | 52 | 16 |
| dimethylphosphino | 52 | 14 |